Calculated relative energies of isomers, kJ/mol (gas phase, electronic energies; best shapes found; from a machine-learned potential, ±1.5 kJ/mol)

CC(=O)OCCC(C)O  0
C[C@@]1(O)CCO[C@@]1(C)O  17
CC(=O)C(C)(O)CCO  40
CC(=O)CCOC(C)O  50
CCOC(C)(O)C(C)=O  50
C=CC(C)(O)C(C)(O)O  64
C=C(O)C(C)(O)CCO  86

CC[C@@H]1C=CS[C@]1(Cl)CCl  0
CC/C(=C/C=S)C(Cl)CCl  60
CC[C@@H]1[C@H](C=S)[C@]1(Cl)CCl  101